Isomers by computed energy, kcal/mol (gas phase, electronic energies; best shapes found; from a machine-learned potential, ±0.6 kcal/mol)

COCCC(C)(F)Cl < FCCCCOCCl < COCCC(Cl)CF
0.0, 3.4, 5.2

C/C=C/C1=NCC/C1=C\S < C=CNC(/C=C/C)=C/C=S < C/C=C/C1=[NH+][CH-]C/C1=C\S < C/C=C/C1=[NH+][CH-]C/C1=C/S < C=CNC(=C=CS)/C=C/C
0.0, 14.9, 29.5, 33.0, 38.6

N[C@H]1C[C@H]2N[C@@H]1CO2 < N[C@H]1CC=N[C@@H]1CO < C/C=N\C(C=N)CO < N=CC/C=N\CCO
0.0, 0.7, 15.6, 19.5

C1CC2NC(=N[SiH2]2)N1 < N[SiH2]C1CCN=C=N1 < C1CC2N=C(N1)N[SiH2]2
0.0, 5.1, 19.0

NC(=O)OCCCCCCl < NC(=O)C(Cl)CCCCO < N=C(O)C(Cl)CCCCO < N/C(O)=C(\Cl)CCCCO < [NH3+]/C([O-])=C(\Cl)CCCCO
0.0, 8.1, 20.5, 31.1, 52.1

C=CCC([S-])OC < C=CCC([O-])SC < CSC1C[CH-]CO1 < C=CC[C-](O)SC
0.0, 1.2, 35.8, 37.4